Loss of ethane, calculated reaction energy (gas phase, electronic energies; products apart; closed-shell steps only; from a machine-learned potential, ±2 kJ/mol)

(reaction energy; kJ/mol)
CCC(C)(C)[SiH2]C(C)C>>C=C(C)[SiH2]C(C)C.CC  +81
C#CC(O)(CC)C(=C)C>>C#CC(=O)C(=C)C.CC  +36
CCC(C)C(Cl)=C(C)C>>C=C(C)/C(Cl)=C/C.CC  +88
CCC1CCCP1>>C1=PCCC1.CC  +81
CCO/C=C(/C)C=O>>CC.CC(=C=O)C=O  +15